Loss of propene, calculated reaction energy and barrier (gas phase, electronic energies; products apart; closed-shell steps only)

(reaction energy, barrier; kcal/mol)
CC#COC(C)C>>C=CC.CC#CO  20.5 ± 0.3  60.8 ± 0.3
CC(C)C1CC(=O)NC1=O>>C=CC.O=C1CC=C(O)N1  50.9 ± 0.7  69.7 ± 0.7
C=C(C)O/C(C)=C(/O)NN>>C=CC.CC(=O)/C(O)=N/N  -4.5 ± 0.7  61.5 ± 0.7
C=CCN(C)NC(N)O>>C=CC.C=NNC(N)O  10.1 ± 0.7  52.6 ± 0.7
CNNC(C)C>>C=CC.CNN  22.0 ± 0.4  73.3 ± 0.4
CC(C)C(C)(C=S)NN>>C/C(=C\S)NN.C=CC  20.5 ± 0.6  43.5 ± 0.6
CCC[C@@H](C)[C@H](C)C[SiH2]C>>C=CC.CCC(C)C[SiH2]C  22.7 ± 0.7  130.7 ± 2.1
CC#COC(C)C>>C=CC.CC=C=O  -8.6 ± 0.3  34.6 ± 0.3
C=C(C)OPC(C)(C)F>>C=CC.CC(C)(F)P=O  11.3 ± 0.6  83.9 ± 0.7